Lowest calculated barriers found (electronic energies, gas phase; products apart; from a machine-learned potential, ±0.5 kcal/mol)

# COC1CSC1=O
  C=COC.O=C=S   barrier 53.1 kcal/mol, ΔE -3.0 kcal/mol
  COC1CS1.[C-]#[O+]   barrier 55.9 kcal/mol, ΔE +13.7 kcal/mol
  C=S.COC=C=O   barrier 61.6 kcal/mol, ΔE +56.7 kcal/mol
  COC(=C=O)CS   barrier 63.1 kcal/mol, ΔE +27.9 kcal/mol
  COC(=O)C1CS1   barrier 72.4 kcal/mol, ΔE -9.9 kcal/mol
  COC1=C(O)SC1   barrier 85.2 kcal/mol, ΔE +23.1 kcal/mol